[R]C(C=C)OC(C)=O: computed barriers for 6 substituents R (electronic energies, gas phase; closed-shell steps only; lowest routes found; ±0.4 kcal/mol)

R = chloro: C=CC(Cl)OC(C)=O → CC(=O)CCC(=O)Cl

| R | barrier (kcal/mol) | reaction energy (kcal/mol) |
|---|---|---|
| isopropyl | 73.4 | -7.2 |
| cyclobutyl | 73.8 | -7.6 |
| dimethylamino | 73.9 | -22.4 |
| hydroxymethyl | 75.7 | -8.4 |
| methoxy | 76.6 | -23.6 |
| chloro | 79.0 | -13.7 |